Computed barriers for different R in [R]C=CC=CN ([1,5] hydrogen shift) (gas phase, no zero-point energy; lowest routes found; machine-learned potential, ±0.6 kcal/mol)

R = 4-chlorophenyl: N/C=C\C=C\c1ccc(Cl)cc1 → N=C/C=C\Cc1ccc(Cl)cc1

R,barrier relative to R = H / kcal/mol,reaction energy / kcal/mol
cyclobutyl,2.2,2.3
2-furyl,2.7,6.7
4-methylphenyl,1.2,4.9
methoxymethyl,1.0,0.5
cyano,0.0,6.1
formyl,0.5,7.7
methoxy,3.9,5.8
mercapto,0.5,1.9
methoxycarbonyl,-0.4,6.0
trifluoromethyl,-1.0,1.4
dimethylamino,7.3,6.0
cyanomethyl,0.8,1.0
ethyl,1.9,1.7
hydroxymethyl,1.3,-1.0
carbamoyl,1.6,1.8
methylsulfinyl,0.4,3.5
4-chlorophenyl,1.0,5.2
carboxy,0.5,6.1
allyl,1.9,1.4
H,0.0,-0.9
phenoxy,2.6,3.6
methylsulfonyl,-0.7,1.4
tert-butyl,2.3,0.8
methylthio,0.4,3.2
(R = H: 30.1 kcal/mol)